Computed activation energies (gas phase, no zero-point energy; relative to separate molecules; closed-shell steps only)

From C1CC2=C(C2)N1.CC1=C2CC12N
1. C[C@@]1([C@@]23CCN[C@@H]2C3)C2=C[C@@]21N; Ea = 8 ± 4 kJ/mol

From C[C@@H](O)C#C[C@@H](C)O
1. CC=C=C(O)C(C)O; Ea = 274 ± 1 kJ/mol
2. C=CC#CC(C)O.O; Ea = 295 ± 1 kJ/mol
3. C#CC(C)O.CC=O; Ea = 334 ± 1 kJ/mol
4. C[C@H]1C(O)=C1[C@@H](C)O; Ea = 350 ± 9 kJ/mol

From C=C1C[C@@H]2C[Si@H]12
1. C=C1CCC=[SiH]1; Ea = 187 ± 2 kJ/mol

From C=C1C(=O)N=C=CC1O
1. C#CNC(=O)C(=C)C=O; Ea = 148 ± 3 kJ/mol
2. C=C=NC(=O)C(=C)C=O; Ea = 188 ± 3 kJ/mol